Easiest reactions found, calculated (gas phase, electronic energies; relative to separate molecules; products apart, ions in contact; closed-shell steps only; machine-learned potential)

Start: C1CO1.CN(C)C

| product | reaction energy (kcal/mol) | barrier (kcal/mol) |
|---|---|---|
| C[N+](C)(C)CC[O-] | 9 ± 1 | 46 ± 1 |

* * *

Start: CN(C)C.O=C(O)C1CO1

| product | reaction energy (kcal/mol) | barrier (kcal/mol) |
|---|---|---|
| C=[N+](C)C.[O-]/C(O)=C/CO | 36 ± 2 | 60 ± 2 |
| C=[N+](C)C.[O-]/C(O)=C\CO | 38 ± 2 | 63 ± 2 |
| CC(OCN(C)C)C(=O)O | -32 ± 1 | 67 ± 1 |
| CO[C@](O)([C@@H]1CO1)N(C)C | 4 ± 1 | 68 ± 1 |

* * *

Start: CN(C)C.COC1CO1

| product | reaction energy (kcal/mol) | barrier (kcal/mol) |
|---|---|---|
| COC([O-])C[N+](C)(C)C | -3 ± 1 | 39 ± 1 |

* * *

Start: CN(C)C.OC1CO1

| product | reaction energy (kcal/mol) | barrier (kcal/mol) |
|---|---|---|
| CN(C)C.O=CCO | -18 ± 1 | 5 ± 1 |
| CN(C)C.O=C1CO1.[H][H] | 23 ± 1 | 49 ± 1 |

* * *

Start: CC(=O)CC1CO1.CP(C)C

| product | reaction energy (kcal/mol) | barrier (kcal/mol) |
|---|---|---|
| CC(=O)CC(O)C=P(C)(C)C | -13 ± 1 | 70 ± 1 |

* * *

Start: C=C(C)C1CO1.CP(C)C

| product | reaction energy (kcal/mol) | barrier (kcal/mol) |
|---|---|---|
| C=C(C)C1CP(C)(C)(C)O1 | -26 ± 1 | 47 ± 1 |
| C[C@H](CCP(C)C)[C@@H]1CO1 | -21 ± 1 | 93 ± 1 |

* * *

Start: C=CC1CO1.CP(C)C

| product | reaction energy (kcal/mol) | barrier (kcal/mol) |
|---|---|---|
| CP(C)CCCC1CO1 | -22 ± 1 | 90 ± 1 |

* * *

Start: CC(=O)NC1CO1.CP(C)C

| product | reaction energy (kcal/mol) | barrier (kcal/mol) |
|---|---|---|
| CP(C)C[C@](C)(O)N[C@@H]1CO1 | 4 ± 1 | 76 ± 1 |